[R]C=N with formic acid (addition): computed barriers against R (gas phase, no zero-point energy; relative to separate molecules; lowest routes found; from a machine-learned potential)

R = isopropenyl: C=C(C)C=N.O=CO → C=C(C)C(N)OC=O

barrier, kcal/mol
C[Si](C)(C)C=N.O=CO → C[Si](C)(C)C(N)OC=O: 3.0 ± 0.6
N=CC1CO1.O=CO → N[C@H](OC=O)[C@@H]1CO1: 4.9 ± 0.6
N=CC1CCC1.O=CO → NC(OC=O)C1CCC1: 6.2 ± 0.6
N=CC1CC1.O=CO → NC(OC=O)C1CC1: 6.3 ± 0.6
C=C(C)C=N.O=CO → C=C(C)C(N)OC=O: 7.2 ± 0.6
CSC=N.O=CO → CSC(N)OC=O: 7.8 ± 0.5
N=Cc1ccc(F)cc1.O=CO → NC(OC=O)c1ccc(F)cc1: 8.0 ± 0.8
C=N.O=CO → NCOC=O: 8.3 ± 0.4
N=CS.O=CO → NC(S)OC=O: 9.3 ± 0.4
COC=N.O=CO → COC(N)OC=O: 9.8 ± 0.5
COC(=O)C=N.O=CO → COC(=O)C(N)OC=O: 10.3 ± 0.6
N=CCC(=O)O.O=CO → NC(CC(=O)O)OC=O: 10.3 ± 0.6
N#Cc1ccc(C=N)cc1.O=CO → N#Cc1ccc(C(N)OC=O)cc1: 11.1 ± 0.9
N=CC=O.O=CO → NC(C=O)OC=O: 11.2 ± 0.5
N=CCN.O=CO → NCC(N)OC=O: 12.2 ± 0.5
N=CCl.O=CO → NC(Cl)OC=O: 14.1 ± 0.4
CS(=O)C=N.O=CO → CS(=O)C(N)OC=O: 14.9 ± 0.6